Lowest calculated barriers found (gas phase, no zero-point energy; products apart, ions in contact)

# C=C[SiH2]C(O)(S)Cl

| product | barrier (kcal/mol) | reaction energy (kcal/mol) | kind |
|---|---|---|---|
| C=C[SiH2]C(=O)S.Cl | 18.6 ± 0.5 | +2.5 ± 0.5 | loss of hydrogen chloride |
| C=C[SiH2]C(O)=S.Cl | 24.9 ± 0.5 | +4.3 ± 0.5 | loss of hydrogen chloride |
| C=C[SiH2]C(=O)Cl.S | 41.7 ± 0.5 | +2.9 ± 0.5 | loss of hydrogen sulfide |
| C=C[SiH2]C(=S)Cl.O | 42.2 ± 0.5 | +8.5 ± 0.5 | loss of water |

# C[C@]1(/C=C/N)C[C@@]1(C)NN

| product | barrier (kcal/mol) | reaction energy (kcal/mol) | kind |
|---|---|---|---|
| C/C(=C/CN)C/C(C)=N/N | 29.9 ± 0.8 | -16.0 ± 0.7 |  |
| C/C(=N\N)C(C)(C)/C=C/N | 61.3 ± 0.7 | -19.3 ± 0.7 |  |

# CNC(=O)C(Br)OC

| product | barrier (kcal/mol) | reaction energy (kcal/mol) | kind |
|---|---|---|---|
| C/N=C(/O)C(Br)OC | 49.4 ± 0.6 | +16.8 ± 0.6 | [1,3] hydrogen shift |
| CN/C(O)=C(/Br)OC | 63.9 ± 0.6 | +27.6 ± 0.6 | [1,3] hydrogen shift |
| CBr.CNC(=O)C=O | 71.3 ± 0.7 | +6.6 ± 0.6 | loss of bromomethane |
| C=O.CN/C(O)=C\Br | 74.4 ± 0.6 | +38.1 ± 0.6 | loss of formaldehyde |
| C[NH+](C)C(=O)C=O.[Br-] | 75.6 ± 0.6 | +13.7 ± 0.6 | loss of bromide |
| C[NH2+]/C([O-])=C(/Br)OC | 80.7 ± 0.6 | +46.4 ± 0.6 | [1,3] hydrogen shift |
| CN[C@]1(O)CO[C@@H]1Br | 82.5 ± 0.6 | +26.5 ± 0.6 |  |
| CN=C=O.COCBr | 86.3 ± 0.6 | +18.8 ± 0.6 |  |
| C.CNC(=O)C(=O)Br | 87.0 ± 2.1 | -3.3 ± 0.6 | loss of methane |